Isomers by computed energy, kcal/mol (gas phase, electronic energies; best shapes found; ±0.4 kcal/mol)

O=C([O-])OCc1ccccc1  0.0
O=C([O-])COc1ccccc1  12.6
[O-]/C(O)=C\Oc1ccccc1  38.1